Computed activation energies (gas phase, no zero-point energy; closed-shell steps only)

Reactions of O=C1C2=C(O)OCC1CO2
  C=CCOC(=C=O)C(=O)O   activation energy 18.9 ± 0.4 kcal/mol
  O=C1OC[C@H]2CO[C@@H]1C2=O   activation energy 20.1 ± 0.4 kcal/mol  ([1,3] hydrogen shift)
  O=C1C2=C([O-])OCC1C[OH+]2   activation energy 22.7 ± 0.4 kcal/mol  ([1,4] hydrogen shift)

---

Reactions of CC1=C(P)CC(S)O1
  CC(=O)C(P)CC=S   activation energy 35.6 ± 0.6 kcal/mol
  C/C(O)=C(\P)CC=S   activation energy 40.7 ± 0.6 kcal/mol
  Cc1occc1P.S   activation energy 54.3 ± 0.6 kcal/mol  (loss of hydrogen sulfide)
  C/C(P)=C(/C)OC=S   activation energy 66.1 ± 0.6 kcal/mol
  C/C(S)=C(\P)CC=O   activation energy 71.5 ± 0.6 kcal/mol

---

Reactions of CCC(C)C=C=C(C)OC
  C=[O+][C-](C)/C=C\C(C)CC   activation energy 45.3 ± 0.4 kcal/mol  ([1,4] hydrogen shift)
  C=O.CC#CCC(C)CC   activation energy 51.0 ± 0.4 kcal/mol  (loss of formaldehyde)
  C#CC(C)OC.C/C=C\C   activation energy 66.1 ± 0.4 kcal/mol
  CCC(C)CC1=C(C)OC1   activation energy 94.9 ± 0.5 kcal/mol

---

Reactions of C=C(N)C(C)CPCC
  CCPCC(C)C(C)=N   activation energy 63.9 ± 0.6 kcal/mol  ([1,3] hydrogen shift)
  CCP1C[C@H](C)[C@@H](N)C1   activation energy 85.0 ± 0.8 kcal/mol
  CCP1C[C@H](C)[C@H](N)C1   activation energy 89.9 ± 0.9 kcal/mol

---

Reactions of CCC1(C)NCN1O
  C=NO.CCC(C)=N   activation energy 45.8 ± 2.1 kcal/mol  (retro-[2+2] cycloaddition)
  C=N.CC/C(C)=N/O   activation energy 51.0 ± 0.6 kcal/mol  (retro-[2+2] cycloaddition)
  C=N.CC/C(C)=N\O   activation energy 61.1 ± 0.6 kcal/mol  (retro-[2+2] cycloaddition)
  CCC1(C)N=CN1.O   activation energy 63.5 ± 0.6 kcal/mol  (loss of water)
  CCC(C)(N=O)NC   activation energy 98.3 ± 0.6 kcal/mol

---

Reactions of C/C(=C\F)C(N)=O
  C/C(=C\F)C(=N)O   activation energy 44.3 ± 0.5 kcal/mol  ([1,3] hydrogen shift)
  CC(=C=O)C(N)F   activation energy 55.1 ± 0.5 kcal/mol  ([1,3] shift of a group)
  C/C=C\F.N=C=O   activation energy 76.3 ± 0.5 kcal/mol  (loss of isocyanic acid)